Lowest calculated barriers found (gas phase, electronic energies; relative to separate molecules; machine-learned potential, ±0.8 kcal/mol)

# C=C=C1C=CN1.COC(=S)CBr

| product | barrier (kcal/mol) | reaction energy (kcal/mol) |
|---|---|---|
| C=C1S[C@](CBr)(OC)[C@H]2C=C1N2 | 23.1 | -9.1 |
| C=C=C1CC(S/C(=C/Br)OC)N1 | 24.2 | -14.8 |
| C=C1C2=C[C@H](N2)S[C@@]1(CBr)OC | 27.4 | 1.5 |
| C=C=C1N=C[C@H]1S[C@H](CBr)OC | 33.4 | -15.5 |